Calculated start, saddle point and product (gas phase, no zero-point energy; ±0.5 kcal/mol)

CC(C)C(N)C(=O)CCF → CC(C)[C@@H]1N[C@]1(O)CCF

24
reactant, positions in Å
C -0.38 1.63 -1.00
C -0.75 0.15 -0.98
C -1.33 -0.26 -2.33
C 0.47 -0.72 -0.63
N 0.06 -2.10 -0.40
C 1.14 -0.20 0.63
O 2.19 0.40 0.58
C 0.45 -0.46 1.96
C 0.73 0.63 2.96
F 0.06 1.79 2.57
H -1.23 2.22 -1.35
H -0.10 1.99 -0.01
H 0.46 1.81 -1.67
H -1.51 -0.02 -0.21
H -0.58 -0.15 -3.12
H -2.17 0.38 -2.58
H -1.69 -1.29 -2.35
H 1.21 -0.60 -1.43
H 0.87 -2.71 -0.37
H -0.52 -2.43 -1.16
H 0.82 -1.41 2.34
H -0.63 -0.59 1.82
H 0.36 0.36 3.95
H 1.79 0.86 3.00

24
transition state, 58.8 kcal/mol above the reactant
C -0.83 1.66 -1.02
C -0.85 0.13 -1.02
C -1.33 -0.41 -2.36
C 0.52 -0.40 -0.70
N 0.59 -1.84 -0.31
C 1.01 -0.70 0.67
O 2.31 -1.00 0.74
C 0.26 -0.44 1.94
C 0.90 0.71 2.69
F 0.67 1.90 2.01
H -1.81 2.05 -1.25
H -0.50 2.05 -0.06
H -0.14 2.02 -1.79
H -1.55 -0.20 -0.24
H -0.66 -0.08 -3.16
H -2.33 -0.05 -2.59
H -1.36 -1.50 -2.37
H 1.29 -0.12 -1.41
H 1.78 -1.97 -0.06
H -0.28 -2.36 -0.27
H 0.35 -1.33 2.57
H -0.79 -0.22 1.78
H 0.48 0.81 3.69
H 1.98 0.57 2.75

24
product, +18.9 kcal/mol relative to the reactant
C -0.62 1.78 -1.12
C -0.83 0.27 -1.01
C -1.45 -0.28 -2.28
C 0.48 -0.42 -0.74
N 0.51 -1.87 -0.38
C 0.96 -0.88 0.58
O 2.34 -0.94 0.83
C 0.22 -0.70 1.88
C 0.71 0.49 2.68
F 0.38 1.67 2.03
H -1.56 2.29 -1.31
H -0.18 2.19 -0.21
H 0.05 2.00 -1.96
H -1.51 0.08 -0.17
H -0.80 -0.10 -3.13
H -2.41 0.20 -2.48
H -1.62 -1.36 -2.21
H 1.26 -0.17 -1.44
H 2.69 -1.58 0.21
H -0.43 -2.18 -0.16
H 0.37 -1.59 2.48
H -0.85 -0.59 1.70
H 0.23 0.52 3.66
H 1.79 0.46 2.79

Bond lengths, start to saddle to product (Å; atoms in order): N5–H19 1.01, 1.23, 2.28; N5–C6 2.42, 1.56, 1.45; O7–H19 3.51, 1.36, 0.96


COC1=C2C=CC2CO1 → COC(=O)[C@@]12C=C[C@@H]1C2 ([1,3] shift of a group)

17
reactant, positions in Å
C 0.33 -1.36 -2.52
O -0.47 -1.47 -1.35
C -0.08 -0.75 -0.30
C -0.76 -0.34 0.78
C -1.88 0.52 1.21
C -1.07 1.34 1.91
C 0.18 0.50 1.64
C 1.27 0.79 0.62
O 1.24 -0.38 -0.26
H -0.22 -1.87 -3.30
H 1.30 -1.83 -2.37
H 0.48 -0.32 -2.80
H -2.94 0.50 1.01
H -1.24 2.22 2.51
H 0.56 -0.01 2.52
H 2.28 0.85 1.01
H 1.04 1.67 0.01

17
transition state, 25.9 kcal/mol above the reactant
C 0.27 -1.75 -2.47
O -0.51 -1.40 -1.31
C 0.09 -0.57 -0.46
C -0.62 -0.14 0.67
C -1.75 0.66 1.06
C -1.07 1.31 2.04
C 0.24 0.57 1.76
C 1.15 1.20 0.84
O 1.30 -0.24 -0.61
H -0.40 -2.31 -3.11
H 1.12 -2.36 -2.18
H 0.62 -0.85 -2.97
H -2.74 0.76 0.64
H -1.29 2.12 2.72
H 0.68 -0.04 2.54
H 2.22 1.18 0.96
H 0.73 1.94 0.18

17
product, -23.8 kcal/mol relative to the reactant
C -0.03 -2.19 -2.06
O -0.47 -1.10 -1.24
C 0.52 -0.43 -0.62
C -0.01 0.64 0.24
C -1.44 0.91 0.66
C -1.13 1.01 1.96
C 0.35 0.75 1.73
C 0.90 1.73 0.75
O 1.69 -0.70 -0.75
H -0.93 -2.63 -2.46
H 0.53 -2.90 -1.46
H 0.61 -1.82 -2.86
H -2.33 1.09 0.08
H -1.67 1.32 2.84
H 0.98 0.03 2.24
H 1.94 1.61 0.49
H 0.51 2.74 0.75

Bond lengths, start to saddle to product (Å; atoms in order): C8–O9 1.46, 2.05, 2.97; C4–C8 2.33, 2.22, 1.52